Isomers by computed energy, kcal/mol (gas phase, no zero-point energy; best shapes found; machine-learned potential, ±0.6 kcal/mol)

| isomer | energy |
|---|---|
| CP1CCCC(N)C1=O | 0.0 |
| CP[C@H]1CC[C@H](N)C1=O | 4.8 |
| CPOC1=CCCC1N | 11.6 |
| CPC1CCC(N)=C1O | 13.1 |
| CCC(PC)C(=O)C=N | 18.0 |
| CP1[C@H]2CC[C@H](N)[C@]21O | 22.6 |
| C=CC(PC)C(=O)CN | 25.2 |
| CP[C@H]1CC[C@@H]2N[C@@]21O | 31.8 |
| CPC([C]O)CCC=N | 72.0 |

| isomer | energy |
|---|---|
| CCOC1(Cl)CN=C1F | 0.0 |
| CCO/C(C=N)=C(/F)Cl | 0.3 |
| CCOC1=CNC1(F)Cl | 11.6 |
| CCOC1=C(F)NC1Cl | 14.2 |
| CCO[C@]12CN1[C@]2(F)Cl | 26.5 |

| isomer | energy |
|---|---|
| [OH+]=C/C=C/CF | 0.0 |
| [OH+]=C[C@H]1C[C@@H]1F | 5.8 |
| O=CC[CH+]CF | 28.6 |
| FCC1C=C[OH+]1 | 30.7 |

| isomer | energy |
|---|---|
| CC(=S)/C(C)=C\F | 0.0 |
| C=C1S[C@H](F)[C@H]1C | 1.0 |
| C=C(S)/C(C)=C\F | 6.8 |
| C/C(CF)=C1/CS1 | 10.5 |